Substituent effects on [R]C#C with methanethiol (addition), computed (gas phase, no zero-point energy; relative to separate molecules; lowest routes found; from a machine-learned potential, ±2 kJ/mol)

R = allyl: C#CCC=C.CS → C=CCC(=C)SC

R,barrier relative to R = H / kJ/mol,reaction energy / kJ/mol
chloromethyl,-13,-167
H,0,-165
hydroxymethyl,12,-165
tert-butyl,17,-152
oxiranyl,26,-165
propargyl,29,-161
allyl,30,-150
(R = H: 186 kJ/mol)